Computed reactions, easiest found (gas phase, no zero-point energy; products apart; closed-shell steps only)

reactant: C#C[C@@H]1C[C@H](OC)CO1
product: C=C=CCC(C=O)OC
barrier: 54.9 ± 0.5 kcal/mol
reaction energy: -3.1 ± 0.4 kcal/mol

reactant: C#C[C@@H]1C[C@H](OC)CO1
product: C#C/C=C/C(CO)OC
barrier: 81.7 ± 0.4 kcal/mol
reaction energy: 6.0 ± 0.4 kcal/mol

reactant: C#C[C@@H]1C[C@H](OC)CO1
product: CO[C@@H]1COC2=C[C@@H]2C1
barrier: 82.5 ± 2.0 kcal/mol
reaction energy: 26.4 ± 0.4 kcal/mol

reactant: C#C[C@@H]1C[C@H](OC)CO1
product: C#CC(O)CC(=C)OC
barrier: 90.3 ± 0.4 kcal/mol
reaction energy: 0.8 ± 0.4 kcal/mol

---

reactant: CCC(Cl)=C=CC(C)N
product: CC/C(Cl)=C/[C@@H]1N[C@H]1C
barrier: 56.4 ± 2.1 kcal/mol
reaction energy: -4.0 ± 0.6 kcal/mol

reactant: CCC(Cl)=C=CC(C)N
product: C#CC(Cl)CC.C=CN
barrier: 60.3 ± 0.6 kcal/mol
reaction energy: 25.6 ± 0.6 kcal/mol

reactant: CCC(Cl)=C=CC(C)N
product: C=CC=C=C(Cl)CC.N
barrier: 71.5 ± 0.6 kcal/mol
reaction energy: 14.3 ± 0.6 kcal/mol

reactant: CCC(Cl)=C=CC(C)N
product: CCC1=C(Cl)CC(C)N1
barrier: 74.1 ± 0.7 kcal/mol
reaction energy: -28.6 ± 0.6 kcal/mol